Computed reactions and their energies (gas phase, no zero-point energy; products apart; closed-shell steps only)

reaction, reaction energy (eV)
CC[C@H]1CCC[C@H](C)C1=O >> C=C.CC1CCCC=C1O  1.58 ± 0.02
CC[C@H]1CCC[C@H](C)C1=O >> C=CCC(C)/C(O)=C\CC  1.42 ± 0.02
CC[C@H]1CCC[C@H](C)C1=O >> C=CCC(CC)/C(O)=C/C  1.39 ± 0.02
CCC1CC12C=CC(=[O+]C)C=C2 >> COC1=C[C@H]2C[C@H](C)CC2=C[CH+]1  0.14 ± 0.02
CCC1CC12C=CC(=[O+]C)C=C2 >> CCC1C[C+]2C=CC1(OC)C=C2  2.96 ± 0.02
O=C=C(Cl)[C@H]1CCS[C@]1(O)F >> F.O=C=C(Cl)C1CCSC1=O  -0.07 ± 0.03
O=C=C(Cl)[C@H]1CCS[C@]1(O)F >> O=C=C(Cl)C(CCS)C(=O)F  -0.01 ± 0.03
O=C=C(Cl)[C@H]1CCS[C@]1(O)F >> O=C1O[C@]2(F)SCC[C@@H]2[C@@H]1Cl  -1.38 ± 0.03
O=C=C(Cl)[C@H]1CCS[C@]1(O)F >> O=C1O[C@]2(F)SCC[C@@H]2[C@H]1Cl  -1.36 ± 0.03
O=C=C(Cl)[C@H]1CCS[C@]1(O)F >> OC1=C(Cl)[C@H]2CCS[C@@]2(F)O1  -0.50 ± 0.03
O=C=C(Cl)[C@H]1CCS[C@]1(O)F >> [O-]/C=C(\Cl)[C@H]1CC=[S+][C@]1(O)F  1.83 ± 0.09
O=C=C(Cl)[C@H]1CCS[C@]1(O)F >> F.O=C=C(Cl)C1=C(O)SCC1  0.68 ± 0.03
O=C=C(Cl)[C@H]1CCS[C@]1(O)F >> O=C=C(Cl)CCCSC(=O)F  -0.14 ± 0.03
FC1OC2=C1OC2 >> O=C1CO/C1=C/F  -3.03 ± 0.02
FC1OC2=C1OC2 >> C=C1OC(F)C1=O  -3.48 ± 0.02
FC1OC2=C1OC2 >> F[C@H]1O[C@@H]2[CH-][O+]=C12  0.02 ± 0.02
C[C@H]1C[C@@H]1[CH+]B(O)O >> [CH2+][C@H]1[C@H](C)[C@@H]1B(O)O  0.04 ± 0.02
C[C@H]1C[C@@H]1[CH+]B(O)O >> CC/C=C\[CH+]B(O)O  0.07 ± 0.02
C[C@H]1C[C@@H]1[CH+]B(O)O >> CC/C=C/[CH+]B(O)O  -0.04 ± 0.02
C#CC/C(=N/CN)NCC >> C#CC/C(=N/C[NH3+])[N-]CC  1.77 ± 0.03
C#CC/C(=N/CN)NCC >> C#C/C=C(\NCC)NCN  0.02 ± 0.03
C#CC/C(=N/CN)NCC >> C#CCC(=N)NCN.C=C  0.77 ± 0.03
C#CC/C(=N/CN)NCC >> C=C=C.CCN=C=NCN  0.93 ± 0.03
C#CC/C(=N/CN)NCC >> C#CCC(=N)/N=C/N.CC  0.06 ± 0.03